Isomers by computed energy, eV (gas phase, electronic energies; best shapes found; from a machine-learned potential, ±0.018 eV)

| isomer | energy |
|---|---|
| CC1(O)N=CC(=O)N1 | 0.00 |
| CC(=O)/N=C\C(N)=O | 0.15 |
| CC1(O)N=CC(=N)O1 | 0.45 |

| isomer | energy |
|---|---|
| FC1CNC1=S | 0.00 |
| N=CC(F)C=S | 0.32 |
| FC1CN=C1S | 0.50 |
| FC1=C(S)NC1 | 1.04 |
| C=[NH+]/C([S-])=C/F | 1.50 |

| isomer | energy |
|---|---|
| CS(=O)c1cccc(S)c1 | 0.00 |
| [CH2-][S+](O)c1cccc(S)c1 | 1.29 |
| C[S+]1OC2C=C[C-]1C=C2S | 3.32 |

| isomer | energy |
|---|---|
| CCS/C=N\O | 0.00 |
| CCS/C=N/O | 0.04 |
| CCCSN=O | 0.43 |
| CCS/C=[NH+]/[O-] | 0.56 |
| CCSCN=O | 0.76 |
| CC[N+](=O)C[S-] | 1.39 |